N=C=NCCCO with 5 partners: lowest computed barriers found (gas phase, electronic energies; relative to separate molecules; closed-shell steps only; ±3 kJ/mol)

| partner | products | barrier (kJ/mol) | reaction energy (kJ/mol) |
|---|---|---|---|
| hydrogen cyanide | N#CN(C=N)CCCO | 125 | -66 |
| trimethylamine | CN(C)C/C(N)=N\CCCO | 302 | -97 |
| hydroxyborane | BO/C(N)=N\CCCO | 137 | -64 |
| ammonia | N[C]N(N)CCCO | 265 | 122 |
| water | N/C(O)=N/CCCO | 166 | -82 |